Lowest calculated barriers found (gas phase, electronic energies; products apart; closed-shell steps only)

From C=C=C(C)C(CC)COC
1. C.C=C=C(C)C(C=O)CC; energy change -8 ± 2 kJ/mol, barrier 372 ± 9 kJ/mol  (loss of methane)
2. C=C=C(C)C(C)CC.C=O; energy change +36 ± 2 kJ/mol, barrier 372 ± 9 kJ/mol  (loss of formaldehyde)


From C=C1BC1(F)OC
1. CO/C(F)=C1\BC1; energy change -83 ± 2 kJ/mol, barrier 22 ± 2 kJ/mol  ([1,3] shift of a group)
2. C=C=C(F)BOC; energy change -248 ± 2 kJ/mol, barrier 45 ± 2 kJ/mol
3. C=O.CC1=C(F)B1; energy change -72 ± 2 kJ/mol, barrier 125 ± 2 kJ/mol  (loss of formaldehyde)